Calculated reaction energies (gas phase, no zero-point energy; products apart; ±2 kJ/mol)

CC(CCl)[PH:1][N:2](C)[OH:3]>>CC(CCl)[PH:1](=[N:2]C)[OH:3]
broken N2–O3; formed P1–O3
energy change -197 kJ/mol

CN(O)[PH:4][CH:1](C)[CH2:2][Cl:3]>>CN(O)[PH:4][Cl:3].C[CH:1]=[CH2:2]
broken C1–P4, C2–Cl3; formed Cl3–P4
energy change 21 kJ/mol

CC(CCl)[PH:1][N:2](C)[OH:3]>>CC(CCl)/[P:1]=[N:2]/C.[OH2:3]
broken P1–H4, N2–O3; formed O3–H4
energy change -94 kJ/mol

CC(CCl)[PH:1]N(C)[OH:2]>>CC(CCl)[PH2:1]1N(C)[O:2]1
broken O2–H3; formed P1–O2, P1–H3
energy change 69 kJ/mol

CC(CCl)P[N:1]([CH3:2])[OH:3]>>CC(CCl)P[N:1]=[CH2:2].[OH2:3]
broken N1–O3, C2–H4; formed O3–H4
energy change -92 kJ/mol

CN(O)P[CH:1](C)[CH2:2][Cl:3]>>CN(O)P[C:1](C)=[CH2:2].[ClH:3]
broken C1–H4, C2–Cl3; formed Cl3–H4
energy change 75 kJ/mol